[4+2] cycloaddition: 6 computed examples (gas phase, electronic energies; relative to separate molecules; ±0.8 kcal/mol)

(reaction energy, barrier; kcal/mol)
C=CC1=CNC1.FC1C=CN=C1 | C=C[C@]12CN[C@H]1[C@H]1N=C[C@@H]2[C@@H]1F | -36.9 | 11.8
O=C1C=C1.O=NC=C=NO | O/N=C1\C=NOC2(C=C2)O1 | -49.0 | 12.7
O=C1C/C1=C\Cl.OC1=COCC1 | O[C@]12CCO[C@H]1OC1=C(C1)[C@@H]2Cl | -15.0 | 23.2
C=C(C)C1=NC1.O=CN1SC1F | CC1=C2CN2[C@H](N2S[C@H]2F)OC1 | -2.8 | 29.6
C=NC1=CC1C.N=COCO | C[C@H]1C2=NC[C@@H](OCO)N[C@H]21 | -27.9 | 38.4
C=C(C)CCN1OO1.O=CC1=NON=C1Cl | CC1(CCN2OO2)COC=C2C(Cl)=NON21 | 1.4 | 39.2